[1,3] hydrogen shift, calculated barrier and reaction energy (gas phase, electronic energies; closed-shell steps only; machine-learned potential)

barrier, reaction energy in kcal/mol
CNC(=O)C(N)C(=O)OC | CNC(=O)/C(N)=C(\O)OC | 71.2 ± 0.7 | +9.4 ± 0.7
CC(=O)CNC(=O)CN | C/C(O)=C\NC(=O)CN | 69.3 ± 0.6 | +11.2 ± 0.6
NC(S)C(=O)NC[SiH3] | [NH3+]C([S-])C(=O)NC[SiH3] | 27.9 ± 0.6 | +12.7 ± 0.6
NCC(=O)NCCl | N/C=C(/O)NCCl | 68.5 ± 0.5 | +22.8 ± 0.5
CP(C)CNC(=O)CN | CP(C)CN/C(O)=C\N | 70.8 ± 0.7 | +27.4 ± 0.6
CCC(C)(CC)/C(O)=N\C | CCC(C)(CC)C(=O)NC | 30.4 ± 0.7 | -18.5 ± 0.7
N=C(O)CS/N=C(/Cl)N(N)S | N=C(O)CS/N=C(/Cl)N([NH3+])[S-] | 34.4 ± 0.8 | +24.4 ± 0.8
CCSC(S)N=N | CCS/C(S)=N/N | 64.1 ± 0.5 | -12.2 ± 0.5
NCC(=O)NCC1CO1 | N/C=C(/[O-])[NH2+]CC1CO1 | 81.0 ± 0.6 | +41.1 ± 0.6
CSCNC(=O)C(N)Cl | CSC/N=C(/O)C(N)Cl | 60.0 ± 0.6 | +16.8 ± 0.6
CC1NCNC1=O | CC1=C(O)NCN1 | 82.2 ± 0.5 | +27.1 ± 0.5
CC(C)(C)CNC(=O)C(N)[SiH3] | CC(C)(C)CN/C(O)=C(\N)[SiH3] | 59.5 ± 0.8 | +20.1 ± 0.8
CS(=O)CNC(=O)CN | [CH2-][S+](O)CNC(=O)CN | 49.9 ± 0.7 | +28.0 ± 0.7
CC(C)=C(N)OC(C)C | CC(C)OC(=N)C(C)C | 61.4 ± 0.6 | -13.2 ± 0.6
CN(C)CNC(=O)CN | CN(C)CN/C(O)=C\N | 66.0 ± 0.6 | +21.4 ± 0.6
NCC(=O)NCc1ccco1 | N/C=C(\[O-])[NH2+]Cc1ccco1 | 76.4 ± 0.8 | +45.2 ± 0.8
CNC(=O)C(C)N | C/N=C(/O)C(C)N | 49.4 ± 0.5 | +17.1 ± 0.5
NC(C(=O)NCC=O)C(F)(F)F | N/C(=C(\[O-])[NH2+]CC=O)C(F)(F)F | 75.7 ± 0.8 | +41.2 ± 0.9
CNC/C(C(=O)CCl)=C(/C)O | CNCC(C(C)=O)C(=O)CCl | 59.3 ± 0.8 | -1.8 ± 0.8
N=C(O)CC(=S)OCO | NC(=O)CC(=S)OCO | 42.0 ± 0.6 | -7.6 ± 0.6
NC(=O)CC(=S)OCF | NC(=O)/C=C(\S)OCF | 59.5 ± 0.6 | +10.1 ± 0.6
NC(C=O)C(=O)NCc1ccncc1 | NC(C=O)/C(O)=N\Cc1ccncc1 | 54.8 ± 1.0 | +20.6 ± 1.0
CCN/C(C)=C(/N)CO | CCNC(C)C(=N)CO | 67.3 ± 0.6 | -4.9 ± 0.6
C=C=C1[C@H](CC)C[C@H]1C=N | C=CC1=C(C=N)CC1CC | 83.5 ± 0.7 | -17.2 ± 0.7
NCC(=O)NCc1ccc(Cl)cc1 | NC/C(O)=N\Cc1ccc(Cl)cc1 | 54.5 ± 0.9 | +18.2 ± 0.9